Easiest reactions found, calculated (gas phase, electronic energies; reactants and products apart; closed-shell steps only)

reaction, reaction energy, barrier (eV)
COC(Br)/C(N)=C(\C)P >> Br.CO/C=C(\N)C(C)=P  +0.69 ± 0.03  1.27 ± 0.04
COC(Br)/C(N)=C(\C)P >> C/C(P)=C(/N)C=O.CBr  +0.09 ± 0.03  2.73 ± 0.03
COC(Br)/C(N)=C(\C)P >> C=O.CC(P)/C(N)=C\Br  +0.68 ± 0.03  2.80 ± 0.03
COC(Br)/C(N)=C(\C)P >> CC(=P)/C(N)=C/Br.CO  +0.63 ± 0.03  3.49 ± 0.03
C/C(F)=C/C(C)S >> C/C=C\C(C)(F)S  +0.10 ± 0.02  2.24 ± 0.02
C/C(F)=C/C(C)S >> C=C(C)F.CC=S  +0.98 ± 0.02  2.56 ± 0.09
C/C(F)=C/C(C)S >> C=C/C=C(/C)F.S  +0.77 ± 0.02  2.67 ± 0.09
C/C(F)=C/C(C)S >> C[C@H](F)[C@@H]1S[C@H]1C  -0.21 ± 0.02  2.75 ± 0.02
C/C(F)=C/C(C)S >> C[C@H]1S[C@H]1[C@H](C)F  -0.16 ± 0.02  2.81 ± 0.02
C/C(F)=C/C(C)S >> C=C(F)/C=C\C.S  +0.92 ± 0.02  2.87 ± 0.02
C/C(F)=C/C(C)S >> C/C(F)=C/CCS  +0.03 ± 0.02  3.83 ± 0.09
C[C@](S)(CO)[C@@]1(C)[BH2-][OH+]1 >> CC(=S)C1(C)[BH2-][OH+]1.CO  +0.72 ± 0.03  3.70 ± 0.03
C=C(CF)N1O[NH+]1[BH2-]C1NC1Br >> C=C(CF)[N+](=O)N[BH2-][C@H]1N[C@@H]1Br  -2.05 ± 0.04  1.44 ± 0.09
O=Cc1c[nH]c2ccccc12 >> O=CC1=C2C=CC=CC2N=C1  +1.89 ± 0.03  2.64 ± 0.03
O=C(C1CC1)C(F)(F)F >> FC(F)(F)C1=CCCO1  -0.18 ± 0.03  2.35 ± 0.03
O=C(C1CC1)C(F)(F)F >> C/C=C/C(=O)C(F)(F)F  -0.29 ± 0.03  2.64 ± 0.09
O=C(C1CC1)C(F)(F)F >> C=C/C=C(\O)C(F)(F)F  +0.01 ± 0.03  2.76 ± 0.09
O=C(C1CC1)C(F)(F)F >> C=CCC(=O)C(F)(F)F  -0.07 ± 0.03  3.18 ± 0.09
O=C(C1CC1)C(F)(F)F >> FC1(F)OC1(F)C1CC1  +1.09 ± 0.03  3.29 ± 0.03
O=C(C1CC1)C(F)(F)F >> OC(=C1CC1)C(F)(F)F  +0.88 ± 0.03  3.43 ± 0.03
O=C(C1CC1)C(F)(F)F >> C=C(C)C(=O)C(F)(F)F  -0.25 ± 0.03  3.45 ± 0.09
CC(F)=C=S.N=C=CCCO >> C/C(F)=C(/[S-])[NH+]=C=CCCO  +0.13 ± 0.03  0.45 ± 0.03
CC(F)=C=S.N=C=CCCO >> CC(F)C(=S)OCCC=C=N  -1.78 ± 0.03  2.29 ± 0.03
O=C(Br)C1CC1 >> Br.O=C=C1CC1  +1.83 ± 0.02  1.92 ± 0.02
O=C(Br)C1CC1 >> C=CCC(=O)Br  -0.11 ± 0.02  2.70 ± 0.09
O=C(Br)C1CC1 >> O=C=CCCBr  +0.25 ± 0.02  2.86 ± 0.02
O=C(Br)C1CC1 >> C=C/C=C(\O)Br  +0.52 ± 0.02  3.08 ± 0.09
O=C(Br)C1CC1 >> OC(Br)=C1CC1  +1.42 ± 0.02  3.55 ± 0.02